Calculated reactions, lowest barriers found (electronic energies, gas phase; reactants and products apart; closed-shell steps only; from a machine-learned potential, ±0.5 kcal/mol)

# CC(F)(S)/C(Cl)=C\Cl
* CC(=S)/C(Cl)=C\Cl.F, Ea = 46.1 kcal/mol; energy change 9.8 kcal/mol

---

# C[C@@](N)(S)[C@](N)(F)Cl
* C[C@@]([NH3+])([S-])[C@](N)(F)Cl, Ea = 28.2 kcal/mol; energy change 15.7 kcal/mol

---

# CC(C)/C=C/Br.[C-]#[N+]CNC=O
* CC(C)CC(Br)[C]/N=C\NC=O, Ea = 41.0 kcal/mol; energy change 0.5 kcal/mol
* [C-]#[N+]CNCO/C(=C\Br)C(C)C, Ea = 94.5 kcal/mol; energy change 8.6 kcal/mol

---

# C=C(C)OCS.CONP(C)O
* CONP(C)OC(C)(C)OCS, Ea = 37.7 kcal/mol; energy change -17.2 kcal/mol
* CON(P(C)O)C(C)(C)OCS, Ea = 51.2 kcal/mol; energy change -17.1 kcal/mol

---

# COn1cnc(Br)c1.C[SiH](C)N=N
* CON1CN=C(Br)C1[Si](C)(C)N=N, Ea = 32.0 kcal/mol; energy change -16.6 kcal/mol
* CON1C=NC(Br)([Si](C)(C)N=N)C1, Ea = 66.3 kcal/mol; energy change -15.6 kcal/mol

---

# C=NC(S)=C=CO
* O/C=C1\CN=C1S, Ea = 28.3 kcal/mol; energy change -15.7 kcal/mol
* C=[NH+]C([S-])=C=CO, Ea = 30.2 kcal/mol; energy change 13.5 kcal/mol
* C/N=C(/S)C#CO, Ea = 39.9 kcal/mol; energy change 2.3 kcal/mol
* C#CC(=S)N=C.O, Ea = 43.5 kcal/mol; energy change 8.6 kcal/mol
* C#C/C(S)=N\CO, Ea = 48.8 kcal/mol; energy change -3.8 kcal/mol

---

# NC1COC(=O)C1
* N.O=C1C=CCO1, Ea = 58.4 kcal/mol; energy change 12.2 kcal/mol
* O=C1CC(CO)N1, Ea = 68.4 kcal/mol; energy change 14.8 kcal/mol
* C=C(O)OCC=N, Ea = 78.1 kcal/mol; energy change 37.2 kcal/mol
* NC1C=C(O)OC1, Ea = 80.1 kcal/mol; energy change 22.8 kcal/mol
* NC(C=C=O)CO, Ea = 80.2 kcal/mol; energy change 31.9 kcal/mol
* NC(C=O)CC=O, Ea = 85.4 kcal/mol; energy change 22.1 kcal/mol
* O[C@@]12C[C@@H](CO1)N2, Ea = 88.8 kcal/mol; energy change 38.3 kcal/mol
* COC(=O)CC=N, Ea = 104.7 kcal/mol; energy change 12.3 kcal/mol
* CC(=O)OCC=N, Ea = 105.8 kcal/mol; energy change 10.8 kcal/mol

---

# C=CC(C)(C=C)N(C)C
* C=C/C(C)=C\C.C=NC, Ea = 52.1 kcal/mol; energy change 6.4 kcal/mol
* C=C/C(C)=C/C.C=NC, Ea = 52.2 kcal/mol; energy change 6.0 kcal/mol
* C=C.C=CC(=C)N(C)C, Ea = 88.1 kcal/mol; energy change 17.6 kcal/mol
* C=C[C@@]1(C)[C@@H](C)CN1C, Ea = 97.2 kcal/mol; energy change -5.1 kcal/mol
* C[C@@H]1C=C[C@@]1(C)N(C)C, Ea = 102.0 kcal/mol; energy change 3.2 kcal/mol
* CN(C)C1(C)C=CCC1, Ea = 105.7 kcal/mol; energy change -20.1 kcal/mol